Calculated reactions and barriers (gas phase, electronic energies; products apart; closed-shell steps only; machine-learned potential)

reactant: O=[C:2]=N/C(F)=N\[CH3:1]
product: O=[CH:2]/N=C(/F)N=[CH2:1]
bonds: broken C1–H3; formed C2–H3
barrier: 39 ± 1 kcal/mol
reaction energy: 17 ± 1 kcal/mol

reactant: F/C(N=[C:2]=[O:3])=N/[CH3:1]
product: FC1=N[CH2:1][C:2]([OH:3])=N1
bonds: broken C1–H4; formed C1–C2, O3–H4
barrier: 80 ± 1 kcal/mol
reaction energy: -5 ± 1 kcal/mol

reactant: O=[C:3]=N/C(F)=[N:2]\[CH3:1]
product: O=[C:3]1N=C(F)[NH:2][CH2:1]1
bonds: broken C1–H4; formed C1–C3, N2–H4
barrier: 83 ± 1 kcal/mol
reaction energy: -10 ± 1 kcal/mol

reactant: C1[CH2:1][N:2]1[CH2:3][NH2:4]
product: C([CH2:1][NH2:4])[N:2]=[CH2:3]
bonds: broken C1–N2, C3–N4; formed C1–N4
barrier: 60 ± 1 kcal/mol
reaction energy: -12 ± 1 kcal/mol

reactant: N[CH2:3][N:2]1C[CH2:1]1
product: C1[CH:1]=[N:2]1.N[CH3:3]
bonds: broken C1–H4, N2–C3; formed C3–H4
barrier: 79 ± 2 kcal/mol
reaction energy: 31 ± 1 kcal/mol